Isomers by computed energy, kcal/mol (gas phase, no zero-point energy; best shapes found; ±0.6 kcal/mol)

isomer,energy
CC1CCCOCC1(C)C,0
C=CCC(C)C(C)(C)CO,11
CC(C1CC1)C(C)(C)CO,16

---

isomer,energy
C/C(F)=N/CC(=O)O,0
C=C(F)C(N)C(=O)O,12
C[C@]1(F)N[C@H]1C(=O)O,16
C/C(F)=N\C=C(O)O,19

---

isomer,energy
O=C(O)C1=CCC=N1,0
O=C(O)C1=NCC=C1,1
O=C1OC2CCN=C12,36
O=C=C=NCCC=O,65

---

isomer,energy
O=C(/C=C/CCO)CB([O-])O,0
O=C(CB([O-])O)C(O)C1CC1,7
[O-]/C(CB(O)O)=C(/O)C1CC1,25
O=C(CB(O)O)C(O)[C-]1CC1,50